Calculated reaction energies (electronic energies, gas phase; reactants and products apart; closed-shell steps only)

**CC/C(=C\F)NC**
* CC/C(CF)=N\C, energy change -0.18 ± 0.02 eV

**C/C(=C/S)[C@@](F)(Cl)[C@@H](C)N**
* C/C(C=S)=C(\Cl)C(C)N.F, energy change 0.41 ± 0.03 eV
* C[C@@H](N)[C@](F)(Cl)[C@@]1(C)CS1, energy change -0.17 ± 0.03 eV
* C/C(CS)=C(\F)Cl.CC=N, energy change 1.03 ± 0.03 eV
* C/C(C=S)=C(\F)Cl.CCN, energy change 1.09 ± 0.03 eV

**FC(F)/C=C/CS**
* FC(F)CC1CS1, energy change -0.19 ± 0.02 eV
* F/C=C/C(F)CS, energy change 0.30 ± 0.02 eV
* F.F/C=C/C=C\S, energy change 0.70 ± 0.02 eV
* F.FC=C=CCS, energy change 1.56 ± 0.02 eV

**C=C=C(C)C(O)OCCN**
* C=C=C(C)C=O.NCCO, energy change 0.29 ± 0.03 eV

**C=C1CC[C@@H]2C[C@]12Cl**
* C=C1CCC(C)=C1Cl, energy change -0.63 ± 0.02 eV
* CC1=C(Cl)CC=CC1, energy change -0.66 ± 0.02 eV
* ClC1=C2CCC1CC2, energy change 2.42 ± 0.09 eV

**C=C1CN1.C[C@@H]1[C@H](Cl)N1S**
* C[C@@H]1[C@H](Cl)N1S[C@]1(C)CN1, energy change -1.66 ± 0.03 eV